Partners for NC(=O)COC(F)(F)F: lowest calculated barriers found (gas phase, electronic energies; reactants and products apart; closed-shell steps only)

| partner | products | barrier (kJ/mol) | reaction energy (kJ/mol) |
|---|---|---|---|
| formic acid | NC(O)(COC(F)(F)F)OC=O | 58 ± 4 | +14 ± 4 |
| phosphaethene | CPOC(=N)COC(F)(F)F | 97 ± 3 | -89 ± 3 |
| pyrrole | C1=CCN=C1.N=C(O)COC(F)(F)F | 128 ± 4 | +113 ± 4 |
| hydrogen fluoride | NC(O)(F)COC(F)(F)F | 139 ± 3 | +8 ± 3 |
| hydrogen cyanide | N=COC(=N)COC(F)(F)F | 144 ± 3 | +38 ± 3 |
| hydroxylamine | NOC(N)(O)COC(F)(F)F | 149 ± 3 | +3 ± 3 |
| 1,3-butadiene | C=CC(C)O/C(N)=C\OC(F)(F)F | 206 ± 4 | +61 ± 4 |
| 1-methoxybutadiene | C=CC(COC)OC(=N)COC(F)(F)F | 246 ± 4 | +24 ± 4 |
| phosphine | NC(O)(P)COC(F)(F)F | 253 ± 3 | +20 ± 3 |
| trimethylphosphine | C.CP(C)C(OC(F)(F)F)C(N)=O | 386 ± 9 | -8 ± 4 |